Easiest reactions found, calculated (gas phase, no zero-point energy; products apart; closed-shell steps only; from a machine-learned potential)

Reactant: CC#CC1COCO1
Product: CC=C=CCOC=O
Barrier: 215 ± 1 kJ/mol
Reaction energy: -75 ± 1 kJ/mol

Reactant: CC#CC1COCO1
Product: C=C=C=CCOCO
Barrier: 290 ± 1 kJ/mol
Reaction energy: 72 ± 1 kJ/mol

Reactant: CC#CC1COCO1
Product: CC#C/C=C\OCO
Barrier: 316 ± 1 kJ/mol
Reaction energy: -4 ± 1 kJ/mol

Reactant: CC#CC1COCO1
Product: C=O.CC1=C=CCO1
Barrier: 324 ± 2 kJ/mol
Reaction energy: 191 ± 1 kJ/mol

Reactant: CC#CC1COCO1
Product: C=C(C#CC)OCO
Barrier: 348 ± 1 kJ/mol
Reaction energy: 12 ± 1 kJ/mol


Reactant: C#CC1COCO1
Product: C=C=CCOC=O
Barrier: 207 ± 1 kJ/mol
Reaction energy: -89 ± 1 kJ/mol

Reactant: C#CC1COCO1
Product: C1=CCOCOC=1
Barrier: 285 ± 1 kJ/mol
Reaction energy: 49 ± 1 kJ/mol

Reactant: C#CC1COCO1
Product: C#C/C=C\OCO
Barrier: 322 ± 8 kJ/mol
Reaction energy: -4 ± 1 kJ/mol

Reactant: C#CC1COCO1
Product: C1=CCOC=1.C=O
Barrier: 326 ± 1 kJ/mol
Reaction energy: 208 ± 1 kJ/mol

Reactant: C#CC1COCO1
Product: C#CC(=C)OCO
Barrier: 349 ± 1 kJ/mol
Reaction energy: 9 ± 1 kJ/mol

Reactant: C#CC1COCO1
Product: C#CC(=O)COC
Barrier: 358 ± 9 kJ/mol
Reaction energy: 10 ± 1 kJ/mol

Reactant: C#CC1COCO1
Product: C1=C2OCOCC12
Barrier: 368 ± 8 kJ/mol
Reaction energy: 108 ± 1 kJ/mol


Reactant: N#CCC1COCO1
Product: N#C/C=C/COCO
Barrier: 264 ± 2 kJ/mol
Reaction energy: 39 ± 2 kJ/mol

Reactant: N#CCC1COCO1
Product: C=C=NCOCC=O
Barrier: 316 ± 2 kJ/mol
Reaction energy: 147 ± 2 kJ/mol

Reactant: N#CCC1COCO1
Product: C1=COCO1.C=C=N
Barrier: 322 ± 2 kJ/mol
Reaction energy: 219 ± 2 kJ/mol

Reactant: N#CCC1COCO1
Product: COCC(=O)CC#N
Barrier: 353 ± 9 kJ/mol
Reaction energy: 15 ± 2 kJ/mol

Reactant: N#CCC1COCO1
Product: N#CC/C=C/OCO
Barrier: 357 ± 2 kJ/mol
Reaction energy: 31 ± 2 kJ/mol

Reactant: N#CCC1COCO1
Product: C=C(CC#N)OCO
Barrier: 362 ± 2 kJ/mol
Reaction energy: 25 ± 2 kJ/mol

Reactant: N#CCC1COCO1
Product: COC(C=O)CC#N
Barrier: 371 ± 9 kJ/mol
Reaction energy: 28 ± 2 kJ/mol

Reactant: N#CCC1COCO1
Product: N=C=CC1COCO1
Barrier: 393 ± 2 kJ/mol
Reaction energy: 115 ± 2 kJ/mol

Reactant: N#CCC1COCO1
Product: [C-]#[N+]C1CCOCO1
Barrier: 473 ± 2 kJ/mol
Reaction energy: 79 ± 2 kJ/mol